Lowest calculated barriers found (electronic energies, gas phase; products apart; closed-shell steps only; machine-learned potential)

reactant: CCC1=C(C)C(C)C1
product: C=C(CC)/C(C)=C/C
barrier: 151 ± 1 kJ/mol
reaction energy: -22 ± 1 kJ/mol

reactant: CCC1=C(C)C(C)C1
product: CC[C@H]1[C@H]2[C@H](C)[C@]21C
barrier: 345 ± 1 kJ/mol
reaction energy: 94 ± 1 kJ/mol

reactant: CCC1=C(C)C(C)C1
product: CC=C=C(C)C(C)C
barrier: 432 ± 1 kJ/mol
reaction energy: 29 ± 1 kJ/mol

reactant: CCC1=C(C)C(C)C1
product: C=C=C(CC)CCC
barrier: 433 ± 1 kJ/mol
reaction energy: 40 ± 1 kJ/mol

* * *

reactant: CC(=O)/[O+]=C/C=C/CC(=O)O
product: CC(=O)/[O+]=C/CC1C=C(O)O1
barrier: 324 ± 2 kJ/mol
reaction energy: 200 ± 2 kJ/mol

* * *

reactant: C[C@H](N)[C@@H](N)CCO
product: C=C[C@H](N)[C@H](C)N.O
barrier: 309 ± 2 kJ/mol
reaction energy: 57 ± 2 kJ/mol

reactant: C[C@H](N)[C@@H](N)CCO
product: C[C-](N)C([NH3+])CCO
barrier: 310 ± 2 kJ/mol
reaction energy: 267 ± 2 kJ/mol

reactant: C[C@H](N)[C@@H](N)CCO
product: C/C(N)=C\CCO.N
barrier: 346 ± 2 kJ/mol
reaction energy: 53 ± 2 kJ/mol

reactant: C[C@H](N)[C@@H](N)CCO
product: C.N=CC(N)CCO
barrier: 370 ± 9 kJ/mol
reaction energy: 72 ± 2 kJ/mol

reactant: C[C@H](N)[C@@H](N)CCO
product: C=O.C[C@H](N)[C@H](C)N
barrier: 392 ± 2 kJ/mol
reaction energy: 83 ± 2 kJ/mol

reactant: C[C@H](N)[C@@H](N)CCO
product: CC(N)C=N.CCO
barrier: 436 ± 2 kJ/mol
reaction energy: 84 ± 2 kJ/mol

* * *

reactant: CCO[C@H]1NC2=N[C@@H]1OCN2
product: C=O.CCOC1C=NC(=N)N1
barrier: 33 ± 3 kJ/mol
reaction energy: -158 ± 3 kJ/mol

reactant: CCO[C@H]1NC2=N[C@@H]1OCN2
product: CCO[C@@H]1[C@H]2OCNC(=N)N12
barrier: 79 ± 3 kJ/mol
reaction energy: -142 ± 3 kJ/mol

reactant: CCO[C@H]1NC2=N[C@@H]1OCN2
product: CCO[C@@H](N)[C@@H]1N=C=NCO1
barrier: 186 ± 3 kJ/mol
reaction energy: -59 ± 3 kJ/mol

* * *

reactant: C=CC(C)ON
product: C/C=C/C.N=O
barrier: 187 ± 2 kJ/mol
reaction energy: 99 ± 2 kJ/mol

reactant: C=CC(C)ON
product: C=C=CC.NO
barrier: 338 ± 2 kJ/mol
reaction energy: 117 ± 2 kJ/mol

* * *

reactant: C/N=C(\Cl)[BH2-][O+]1N2OC=C2C1(F)Br
product: C/N=C(\Cl)[BH2-][O+]1N=C(C=O)C1(F)Br
barrier: 24 ± 4 kJ/mol
reaction energy: -302 ± 4 kJ/mol

* * *

reactant: CC1CC(=O)SCO1
product: C=S.CC1CC(=O)O1
barrier: 239 ± 2 kJ/mol
reaction energy: 119 ± 2 kJ/mol

reactant: CC1CC(=O)SCO1
product: CC(CC=O)OC=S
barrier: 266 ± 2 kJ/mol
reaction energy: 53 ± 2 kJ/mol

reactant: CC1CC(=O)SCO1
product: CC(C=C=O)OCS
barrier: 269 ± 2 kJ/mol
reaction energy: 109 ± 2 kJ/mol

reactant: CC1CC(=O)SCO1
product: CC1C=C(O)SCO1
barrier: 283 ± 2 kJ/mol
reaction energy: 65 ± 2 kJ/mol

reactant: CC1CC(=O)SCO1
product: C=CCC(=O)SCO
barrier: 284 ± 2 kJ/mol
reaction energy: 43 ± 2 kJ/mol

reactant: CC1CC(=O)SCO1
product: CC1CSCO1.[C-]#[O+]
barrier: 375 ± 9 kJ/mol
reaction energy: 42 ± 2 kJ/mol

* * *

reactant: CPC(C)(F)C=O
product: CC(C=O)=[PH](C)F
barrier: 230 ± 2 kJ/mol
reaction energy: -58 ± 2 kJ/mol

reactant: CPC(C)(F)C=O
product: C/P=C(\C)C=O.F
barrier: 231 ± 2 kJ/mol
reaction energy: 29 ± 2 kJ/mol

reactant: CPC(C)(F)C=O
product: C/P=C(/C)C=O.F
barrier: 234 ± 2 kJ/mol
reaction energy: 39 ± 2 kJ/mol

reactant: CPC(C)(F)C=O
product: C/P=C(\C)F.C=O
barrier: 246 ± 2 kJ/mol
reaction energy: 130 ± 2 kJ/mol

reactant: CPC(C)(F)C=O
product: C=C(C=O)PC.F
barrier: 249 ± 2 kJ/mol
reaction energy: 45 ± 2 kJ/mol